Calculated reactions (electronic energies, gas phase; products apart; ±0.4 kcal/mol)

C=[N+]=[C:1]=[C:2]([O-])[CH3:3] → C=N[C:1](=[C:2]=O)[CH3:3] ([1,2] shift of a group): broken C2-C3; formed C1-C3; barrier 37.8 kcal/mol; reaction energy -14.7 kcal/mol

[O-][C:3](=[C:2]=[N+]=[CH2:1])[CH3:4] → O=[C:3]=[CH2:4].[N+]([CH3:1])#[C-:2] (loss of ketene): broken C2-C3, C4-H5; formed C1-H5; barrier 47.4 kcal/mol; reaction energy -0.4 kcal/mol

C=[N+]=[C:1]=C([O-])[CH3:2] → C=N[CH:1]1C(=O)[CH2:2]1 (rearrangement): broken C2-H3; formed C1-C2, C1-H3; barrier 51.7 kcal/mol; reaction energy 4.1 kcal/mol

[O-][C:2](=C=[N+]=[CH2:1])[CH3:3] → O=[C:2]=C=N[CH2:1][CH3:3] ([1,4] shift of a group): broken C2-C3; formed C1-C3; barrier 61.4 kcal/mol; reaction energy 5.8 kcal/mol

C=[N+]=C=C([CH3:1])[O-:2] → C=N[C]C(=[CH2:1])[OH:2] ([1,3] hydrogen shift): broken C1-H3; formed O2-H3; barrier 65.7 kcal/mol; reaction energy 12.4 kcal/mol